Calculated barriers (electronic energies, gas phase)

reactant: C=C([SiH3])[C:2]#CNC=[CH2:1]
product: C=C([SiH3])[C:2]1=[C-][NH+]=C[CH2:1]1
bonds: formed C1–C2
barrier: 41.0 ± 0.6 kcal/mol

reactant: [SiH3]C(C#[C:3]N[CH:2]=[CH2:1])=[CH2:4]
product: [SiH3]C1=C=[C:3]2N[CH:2]2[CH2:1][CH2:4]1
bonds: formed C1–C4, C2–C3
barrier: 60.5 ± 0.6 kcal/mol

reactant: C=C([SiH3])C#C[NH:2]C=[CH2:1]
product: C=C([SiH3])C#C/[N:2]=C/[CH3:1]
bonds: broken N2–H3; formed C1–H3
barrier: 64.8 ± 0.6 kcal/mol

reactant: C=C([SiH3])[C:4]#C[NH:3][CH:2]=[CH2:1]
product: C=C([SiH3])[CH:4]=C=[NH:3].[CH:1]#[CH:2]
bonds: broken C1–H5, C2–N3; formed C4–H5
barrier: 66.0 ± 0.6 kcal/mol

reactant: CO[C@@H:1]1[CH2:2]O[Si@@H](C)[B:3]1C
product: CO/[CH:1]=[CH:2]/O[SiH](C)[BH:3]C
bonds: broken C1–B3, C2–H4; formed B3–H4
barrier: 31.8 ± 0.6 kcal/mol

reactant: O=CC1=[CH:1][BH:2]C=C1
product: O=CC1=CC=[B:2][CH2:1]1
bonds: broken B2–H3; formed C1–H3
barrier: 51.2 ± 0.5 kcal/mol

reactant: O=[CH:1]C1=CBC=[CH:2]1
product: [O+]#[C:1]C1=C[BH-]=C[CH2:2]1
bonds: broken C1–H3; formed C2–H3
barrier: 54.2 ± 0.5 kcal/mol

reactant: O=CC1=C[BH:1][CH:2]=C1
product: O=CC1=C[CH2:2][B:1]=C1
bonds: broken B1–H3; formed C2–H3
barrier: 56.2 ± 0.5 kcal/mol

reactant: O=[CH:1]C1=[CH:2]BC=C1
product: O=[C:1]=C1C=CB[CH2:2]1
bonds: broken C1–H3; formed C2–H3
barrier: 74.5 ± 2.1 kcal/mol

reactant: C1=C(C=[O:1])C=[CH:3][BH:2]1
product: C(c1c[o:1][cH:3]c1)=[BH:2]
bonds: broken B2–C3; formed O1–C3
barrier: 78.6 ± 0.6 kcal/mol

reactant: C[C:1]1([NH2:2])CCP[NH:3]1
product: C[C:1]1=[N:3]PCC1.[NH3:2]
bonds: broken C1–N2, N3–H4; formed N2–H4
barrier: 52.7 ± 0.5 kcal/mol

reactant: C[C:1]1([NH2:2])CCP[NH:3]1
product: C[C:1](CCP[NH2:3])=[NH:2]
bonds: broken C1–N3, N2–H4; formed N3–H4
barrier: 57.7 ± 0.5 kcal/mol

reactant: CC1(N)C[CH2:1][PH:2][NH:3]1
product: CC(N)(C[CH:1]=[PH:2])[NH2:3]
bonds: broken C1–H4, P2–N3; formed N3–H4
barrier: 67.5 ± 0.5 kcal/mol

reactant: C[C:1]1([NH2:2])NPC[CH2:3]1
product: C[C:1]1=[CH:3]CPN1.[NH3:2]
bonds: broken C1–N2, C3–H4; formed N2–H4
barrier: 70.3 ± 0.5 kcal/mol

reactant: C1C[C:2]([CH3:1])([NH2:3])NP1
product: C1C[C:2](=[CH2:1])NP1.[NH3:3]
bonds: broken C1–H4, C2–N3; formed N3–H4
barrier: 71.9 ± 0.5 kcal/mol

reactant: N[C:2]1([CH3:1])CCP[NH:3]1
product: N[C:2]1=[N:3]PCC1.[CH4:1]
bonds: broken C1–C2, N3–H4; formed C1–H4
barrier: 93.7 ± 0.5 kcal/mol